Isomers by computed energy, eV (gas phase, electronic energies; best shapes found)

| isomer | energy |
|---|---|
| CO/C(C)=[NH+]/[S-] | 0.00 |
| COC1(C)NS1 | 0.19 ± 0.02 |
| C=C(NS)OC | 0.19 ± 0.02 |

| isomer | energy |
|---|---|
| C[Si](C)(C)C1=C[C@@H]2C=CC[C@H]1C2 | 0.00 |
| C[Si](C)(C)[C@H]1[C@@H]2[C@@H]3C=C[C@H]1C[C@@H]32 | 0.11 ± 0.04 |
| C=C[C@@H]1[C@@H]2CC=C([Si](C)(C)C)[C@H]12 | 0.96 ± 0.04 |

| isomer | energy |
|---|---|
| CS[C@H]1CC(=N)[C@@H](C)C1 | 0.00 |
| C=CCC(C)C(=S)NC | 0.30 ± 0.03 |
| CN[C@@]12C[C@@H](C[C@@H]1C)S2 | 0.53 ± 0.03 |
| CCCC1C/C(=N\C)S1 | 0.63 ± 0.03 |
| C=C(NC)C(C)CC=S | 1.02 ± 0.03 |

| isomer | energy |
|---|---|
| CC1=CCSC1O | 0.00 |
| C=C1CCSC1O | 0.22 ± 0.02 |
| C[C@@]1(C=O)C[C@H]1S | 0.71 ± 0.02 |
| C/C(=C\O)CC=S | 0.84 ± 0.02 |
| C=C(C)C(O)C=S | 0.85 ± 0.02 |
| C=C1C[C@@H](S)[C@H]1O | 1.12 ± 0.02 |

| isomer | energy |
|---|---|
| B=NCC/C=C(/NO)ON | 0.00 |
| C=CC(BN=C)(NO)ON | 0.22 ± 0.03 |
| C=NB[C@@]1(ON)NO[C@@H]1C | 0.32 ± 0.03 |

| isomer | energy |
|---|---|
| C=C(O)C(C)=C(C)C | 0.00 |
| C=C(O)C(=C)C(C)C | 0.00 |
| CC(C)C1(C)CC1=O | 0.56 ± 0.01 |

| isomer | energy |
|---|---|
| CC1=CC=C(S)C1 | 0.00 |
| C=C(C)CC=C=S | 1.00 ± 0.02 |
| CC1(C)CC1=C=S | 1.47 ± 0.02 |
| C=C(C)CC#CS | 1.54 ± 0.02 |

| isomer | energy |
|---|---|
| CBC#C/C(S)=C/ON | 0.00 |
| CBC#C/C(S)=C\ON | 0.06 ± 0.03 |
| CBC=C=C1CONS1 | 0.14 ± 0.03 |
| CBC#CC(=S)CON | 0.19 ± 0.03 |
| CB1C=C=C(CON)S1 | 0.30 ± 0.09 |

| isomer | energy |
|---|---|
| CP1CCCN1 | 0.00 |
| C=CCP(C)N | 0.46 ± 0.02 |
| C=NP(C)CC | 0.73 ± 0.02 |
| CCC/N=P\C | 0.88 ± 0.02 |
| C/P=C\CCN | 1.13 ± 0.02 |
| C=PCCCN | 1.30 ± 0.02 |

| isomer | energy |
|---|---|
| CCN(CC)C(C)(F)CC | 0.00 |
| CCN(CC)[C@@H](C)[C@H](C)F | 0.35 ± 0.03 |
| CC[NH+](CC)C(C)[C-](C)F | 3.06 ± 0.03 |